Reactions found by calculation (gas phase, electronic energies; products apart; from a machine-learned potential)

reactant: FC(F)(F)OC[C:1](C1CO1)([OH:2])[OH:3]
product: FC(F)(F)OC[C:1](C1CO1)=[O:3].[OH2:2]
bonds: broken C1–O2, O3–H4; formed O2–H4
barrier: 49 ± 1 kcal/mol
reaction energy: 13 ± 1 kcal/mol

reactant: OC(O)(COC(F)(F)F)[CH:1]1[CH2:2][O:3]1
product: OC(O)(COC(F)(F)F)[C:1]([CH3:2])=[O:3]
bonds: broken C1–H4, C2–O3; formed C2–H4
barrier: 63 ± 2 kcal/mol
reaction energy: -28 ± 1 kcal/mol

reactant: OC(O)(COC(F)(F)F)[CH:1]1[CH2:2][O:3]1
product: OC(O)(COC(F)(F)F)[CH2:1][CH:2]=[O:3]
bonds: broken C1–O3, C2–H4; formed C1–H4
barrier: 66 ± 2 kcal/mol
reaction energy: -23 ± 1 kcal/mol

reactant: O[C:1](C1CO1)([OH:2])[CH2:3]OC(F)(F)F
product: O/[C:1](C1CO1)=[CH:3]\OC(F)(F)F.[OH2:2]
bonds: broken C1–O2, C3–H4; formed O2–H4
barrier: 72 ± 1 kcal/mol
reaction energy: 21 ± 1 kcal/mol

reactant: O[C:1](COC(F)(F)F)([OH:2])[CH:3]1CO1
product: O/[C:1](COC(F)(F)F)=[C:3]1/CO1.[OH2:2]
bonds: broken C1–O2, C3–H4; formed O2–H4
barrier: 86 ± 1 kcal/mol
reaction energy: 31 ± 1 kcal/mol